Partners for N#CCS(=O)(=O)Cl: lowest computed barriers found (gas phase, electronic energies; reactants and products apart; closed-shell steps only; ±0.6 kcal/mol)

barrier and reaction energy in kcal/mol
ozone → O=S(=O)(Cl)CC1=NOOO1   19   -20
hydroxyborane → N#CC[SH](=O)(Cl)OBO   27   +8
nitrone → C=NC.N#CCOS(=O)(=O)Cl   74   -25
nitric acid → N=C(CS(=O)(=O)Cl)O[N+](=O)[O-]   23   -5
borane → BO[SH](=O)(Cl)CC#N   20   -9
hydrogen chloride → N=C(Cl)CS(=O)(=O)Cl   44   -7
phosphaethene → CPN=C=CS(=O)(=O)Cl   23   -18
1,3-butadiene → O=S(=O)(Cl)CC1=NCC=CC1   25   -31
hydroxylamine → Cl.N#CCS(=O)(=O)NO   22   -8
water → Cl.N#CCS(=O)(=O)O   44   -8